Loss of ethane, calculated barrier and reaction energy (electronic energies, gas phase; products apart; closed-shell steps only; machine-learned potential)

barrier, reaction energy in kJ/mol
CCC/C=C(\N)CC | C=CC(=N)CC.CC | 296 ± 2 | 76 ± 2
C=C[C@@H](C)[C@@](C)(O)CC | C=CC(C)C(C)=O.CC | 373 ± 2 | 42 ± 2
C#C/C=C(/COCC)OCN | C#C/C=C(/C=O)OCN.CC | 395 ± 9 | 14 ± 3
CCC(O)=C=C(C)CCO | CC.CC(=C=C=O)CCO | 397 ± 2 | 64 ± 2
CCC(CC)C(C)(F)[SiH2]C | C/C=C/C(C)(F)[SiH2]C.CC | 479 ± 3 | 74 ± 3